Computed reactions, easiest found (electronic energies, gas phase; products apart; ±0.6 kcal/mol)

N=NC(C#CO)CN
→ N=NC(C=C=O)CN: activation energy 28.4 kcal/mol, ΔE = -32.2 kcal/mol  ([1,3] hydrogen shift)
→ C=N.N/N=C/C#CO: activation energy 37.7 kcal/mol, ΔE = 16.4 kcal/mol
→ N=[NH+]C(C#C[O-])CN: activation energy 43.2 kcal/mol, ΔE = 6.1 kcal/mol  ([1,5] hydrogen shift)
→ C=N.N=NC=C=CO: activation energy 45.0 kcal/mol, ΔE = 13.9 kcal/mol
→ NC/C(C#CO)=N\N: activation energy 64.3 kcal/mol, ΔE = -9.9 kcal/mol  ([1,3] hydrogen shift)